Easiest computed reactions found for COC, by partner (gas phase, electronic energies; relative to the pair in contact; products in contact; closed-shell steps only; machine-learned potential)

nitrite: CON=O.C[O-], barrier 166 ± 2 kJ/mol, ΔE 144 ± 2 kJ/mol
chloride: CCl.C[O-], barrier 186 ± 1 kJ/mol, ΔE 179 ± 1 kJ/mol
dihydrogen phosphate: CO.COP(=O)([O-])O, barrier 236 ± 2 kJ/mol, ΔE -16 ± 2 kJ/mol
azide ion: CN=[N+]=[N-].C[O-], barrier 180 ± 2 kJ/mol, ΔE 145 ± 2 kJ/mol
nitronium: C=[O+]C.O=NO, barrier 142 ± 2 kJ/mol, ΔE -129 ± 2 kJ/mol